Calculated reactions (electronic energies, gas phase; machine-learned potential, ±0.03 eV)

Start: C=C=C(CCC=C)C(N)(O)S
  C=C=C(CCC=C)C(N)=O.S   Ea = 0.92 eV  (loss of hydrogen sulfide)
  C=C=C(CCC=C)C(N)=S.O   Ea = 1.46 eV  (loss of water)
  C=C=C(CCC=C)C(=O)S.N   Ea = 1.53 eV  (loss of ammonia)
  C=CCCC#CC.NC(O)=S   Ea = 1.92 eV
  C=CCCC#CC.N=C(O)S   Ea = 2.14 eV